Computed reactions, easiest found (gas phase, electronic energies; reactants and products apart; closed-shell steps only)

product, barrier, reaction energy (kJ/mol)

CNC(=O)OC#CC(=N)CN
C=N.CNC(=O)OC=C=C=N	216 ± 3	+84 ± 3
CNC(=O)O/C=C1N=C/1CN	407 ± 3	+39 ± 3

CC([O-])(/C=C/[SiH3])CC#N
CC(=O)C([CH-][SiH3])CC#N	71 ± 3	+4 ± 3  ([1,2] shift of a group)

C#C[C@@H]1[C@H]2OC[C@@]12C
C=C=CC1OCC1=C	180 ± 1	-38 ± 1

C=CNSC(=C)N=C=O
N=CCCC(=S)N=C=O	96 ± 3	-78 ± 3  ([3,3] sigmatropic shift)
O=C1CC2CC(=N1)SN2	197 ± 3	+56 ± 3
C=CN1SC(=C)N=C1O	209 ± 3	-10 ± 3
C=C=N.CC(=S)N=C=O	227 ± 3	+42 ± 3
C=CN1SC(=C)NC1=O	286 ± 3	-62 ± 3

CC1(F)CNC1=N
C=C(C)F.N=C=N	252 ± 2	+50 ± 2  (retro-[2+2] cycloaddition)
CC1(F)CN=C1N	252 ± 2	0 ± 2  ([1,3] hydrogen shift)
C=C1CNC1=N.F	277 ± 2	+73 ± 2  (loss of hydrogen fluoride)
CC1=CNC1=N.F	304 ± 2	+97 ± 2  (loss of hydrogen fluoride)
CC(F)CNC#N	366 ± 2	-37 ± 2

F/N=C1\CC2=CNC(C2)N1F
C=C1C=NC=N/C(=N/F)C1.F	123 ± 9	-257 ± 3  (loss of hydrogen fluoride)
FN[C@@]12C[C@@]13C=N[C@H](C3)N2F	193 ± 3	+114 ± 3
F/N=C(/CC1=CN=CC1)NF	209 ± 3	-121 ± 3

CC1(C)[C@@H]2[C@@H](F)[C@@H]21
CC1(C)C=CC1F	225 ± 2	-77 ± 2
CC(C)=C/C=C/F	264 ± 9	-118 ± 2
CC(C)=C/C=C\F	265 ± 9	-121 ± 2
CC1(C)C=C(F)C1	265 ± 2	-83 ± 2

CC(P)P(C)O.O=C(Br)CCBr
Br.CC(P)P(C)OC(=O)CCBr	88 ± 4	-27 ± 4
Br.CC(PC(=O)CCBr)P(C)O	189 ± 4	+1 ± 4